Lowest calculated barriers found (gas phase, electronic energies; reactants and products apart; from a machine-learned potential)

CS(=O)n1cccc1

| product | reaction energy (kJ/mol) | barrier (kJ/mol) |
|---|---|---|
| [CH2-][S+](O)n1cccc1 | 138 ± 2 | 221 ± 2 |
| C=S=O.c1cc[nH]c1 | 48 ± 2 | 271 ± 3 |
| C[s+]1[n-]cccco1 | 122 ± 2 | 326 ± 2 |
| C[S+](O)[c-]1cccn1 | 70 ± 2 | 389 ± 2 |

CSn1cccc1

| product | reaction energy (kJ/mol) | barrier (kJ/mol) |
|---|---|---|
| CSC1C=CC=N1 | 20 ± 2 | 177 ± 2 |
| C=S.c1cc[nH]c1 | 69 ± 2 | 308 ± 2 |

B[C@@]12CC[C@@H]1C2.Fc1ccsc1

| product | reaction energy (kJ/mol) | barrier (kJ/mol) |
|---|---|---|
| FC1=CC[S+]2[BH-](C34CCC3C4)C12 | -75 ± 4 | 154 ± 4 |
| FC1=CC2[BH-](C34CCC3C4)[S+]2C1 | -74 ± 4 | 165 ± 4 |

CC(=O)CCC(N)(O)O

| product | reaction energy (kJ/mol) | barrier (kJ/mol) |
|---|---|---|
| CC(=O)CCC(=O)O.N | -11 ± 3 | 162 ± 3 |
| CC(=O)CCC(N)=O.O | -15 ± 3 | 163 ± 3 |
| C[C@@]1(O)CC[C@@](N)(O)O1 | -12 ± 3 | 170 ± 3 |
| CC(=O)CCC(=N)O.O | 40 ± 3 | 218 ± 3 |
| CCC(N)(O)OC(C)=O | -34 ± 3 | 351 ± 3 |

CC(C)(Cl)OCl.CC1(F)BO1

| product | reaction energy (kJ/mol) | barrier (kJ/mol) |
|---|---|---|
| CC(=O)F.CC(C)(Cl)OBCl | -453 ± 3 | 49 ± 9 |

OCCCC(O)(O)c1ccco1

| product | reaction energy (kJ/mol) | barrier (kJ/mol) |
|---|---|---|
| O.O=C(CCCO)c1ccco1 | 22 ± 2 | 187 ± 2 |
| C=CCC(O)(O)c1ccco1.O | 50 ± 2 | 304 ± 2 |
| O=C(O)CCCO.c1ccoc1 | -2 ± 2 | 310 ± 2 |
| CCCO.O=C(O)c1ccco1 | 0 ± 2 | 345 ± 2 |
| C=C=CC(=O)C(O)(O)CCCO | 106 ± 2 | 401 ± 2 |

COc1ccc(CC(O)(O)Br)cc1

| product | reaction energy (kJ/mol) | barrier (kJ/mol) |
|---|---|---|
| Br.COc1ccc(CC(=O)O)cc1 | -7 ± 4 | 71 ± 4 |
| COc1ccc(CC(=O)Br)cc1.O | 22 ± 4 | 187 ± 4 |
| C=C1C=CC(OC)=CC1.O=C(O)Br | 152 ± 4 | 254 ± 4 |
| COc1ccc(C)cc1.O=C(O)Br | 26 ± 4 | 350 ± 4 |

OC(O)(CCCl)c1ccc(F)cc1

| product | reaction energy (kJ/mol) | barrier (kJ/mol) |
|---|---|---|
| O.O=C(CCCl)c1ccc(F)cc1 | 27 ± 4 | 188 ± 4 |
| C=CC(O)(O)c1ccc(F)cc1.Cl | 89 ± 4 | 266 ± 4 |
| CCCl.O=C(O)c1ccc(F)cc1 | -13 ± 4 | 337 ± 4 |
| OC1(O)[C@@H](CCl)[C@]12C=C[C@H](F)C=C2 | 185 ± 4 | 388 ± 4 |
| OC1(O)C[C@@H](Cl)[C@H]2C=C(F)CC=C21 | 79 ± 4 | 414 ± 9 |